Calculated reactions, lowest barriers found (gas phase, electronic energies; reactants and products apart; closed-shell steps only; ±0.7 kcal/mol)

From C=C[C@]1(C)CS[C@@H]1NN=C

| product | reaction energy (kcal/mol) | barrier (kcal/mol) | kind |
|---|---|---|---|
| C=CC(C)(/C=N/N=C)CS | -3 | 41 |  |

---

From CCN1OC=CSC1(C)F

| product | reaction energy (kcal/mol) | barrier (kcal/mol) | kind |
|---|---|---|---|
| CC/N=C(\C)F.O=CC=S | -13 | 19 | retro-[4+2] cycloaddition |
| CC/N=C(/C)F.O=CC=S | -15 | 21 | retro-[4+2] cycloaddition |

---

From CNN1CC1.O=C1CCPO1

| product | reaction energy (kcal/mol) | barrier (kcal/mol) | kind |
|---|---|---|---|
| CN(C(=O)CCPO)N1CC1 | -12 | 33 |  |